Isomers by computed energy, kJ/mol (gas phase, no zero-point energy; best shapes found; from a machine-learned potential)

isomer,energy
NC[C@H]1SCO[C@H]1Br,0
NCC1(Br)COCS1,8 ± 2
NCC(=S)COCBr,64 ± 2
NC/C(Br)=C/OCS,87 ± 2

isomer,energy
N=C1C/C(=N/OC(=O)Br)O1,0
O=C(Br)ONc1ccno1,53 ± 3
O=C(Br)O/N=c1/cc[nH]o1,94 ± 3
O=C(Br)ON=C=C/C=[NH+]\[O-],222 ± 3

isomer,energy
CB1CC(C)CS1,0
C/C=C/B(C)SC,74 ± 2
CSB(C)C1CC1,108 ± 2
C=[S+]/[B-](C)=C\CC,263 ± 9

isomer,energy
C=[NH+]C1=C([O-])NCC1,0
C1CC2=C(N1)OCN2,60 ± 2
[CH-]1[NH+]=C2CCNC2O1,157 ± 2
C1N[C@]23CCN2[C@@H]3O1,158 ± 2